[R]NCC(=O)O (loss of water): computed barriers for 19 substituents R (gas phase, electronic energies; products apart; closed-shell steps only; lowest routes found; from a machine-learned potential, ±0.02 eV)

R = difluoromethyl: O=C(O)CNC(F)F → O.O=C=CNC(F)F

R,barrier / eV,reaction energy / eV
bromo,3.53,1.79
2-hydroxyethyl,3.64,1.94
chloro,3.78,1.81
2-oxopropyl,3.46,1.81
cyclobutyl,3.46,1.79
trifluoromethoxy,3.43,1.85
dimethylamino,3.44,1.81
tert-butyl,3.77,1.78
phenoxy,3.50,1.84
4-fluorophenyl,3.44,1.85
methyl,3.44,1.83
4-pyridyl,3.44,2.08
chloromethyl,3.69,1.81
fluoromethyl,3.67,1.81
difluoromethyl,3.75,1.84
oxiranyl,3.57,1.95
carboxymethyl,3.54,1.88
trifluoromethyl,3.45,1.87
cyclopropyl,3.57,1.85